[R]C1CO1 with fluoride: computed barriers for 8 substituents R (electronic energies, gas phase; relative to the pair in contact; lowest routes found; ±0.5 kcal/mol)

R = methylsulfinyl: CS(=O)C1CO1.[F-] → CS(=O)C([O-])CF

R,barrier / kcal/mol,reaction energy / kcal/mol
methylsulfinyl,10.7,-16.3
difluoromethyl,10.7,-10.5
fluoromethyl,11.4,-6.3
cyclobutyl,11.3,-8.3
methoxycarbonyl,8.7,-14.0
4-fluorophenyl,12.9,-7.5
isopropenyl,8.8,-7.4
methylthio,7.5,-20.4